Lowest calculated barriers found (electronic energies, gas phase; relative to separate molecules; products apart, ions in contact; closed-shell steps only)

reaction, reaction energy, barrier (kcal/mol)
CC(=N)C(=O)C(C)O >> CC(=N)[C@@]1(O)O[C@@H]1C  +15.0 ± 0.6  57.5 ± 0.6
CC(=N)C(=O)C(C)O >> C[C@@H](O)[C@@]1(O)CC1=N  +36.8 ± 0.6  70.3 ± 2.1
CC(=N)C(=O)C(C)O >> CC=N.CC=O.[C-]#[O+]  +23.0 ± 0.6  70.8 ± 0.6
CC(=N)C(=O)C(C)O >> C=C(N)C(=O)C(C)O  +4.1 ± 0.6  72.5 ± 0.6
CC(=N)C(=O)C(C)O >> CC(=N)/C(O)=C(/C)O  +0.5 ± 0.6  74.7 ± 0.6
N#CC(Cl)C[S-] >> N#CC1CS1.[Cl-]  -10.3 ± 0.4  4.5 ± 0.4
N#CC(Cl)C[S-] >> N#C[C-](Cl)CS  +19.5 ± 0.4  35.4 ± 0.4
N#CC(Cl)C[S-] >> N#C/C=C\S.[Cl-]  -13.7 ± 0.4  40.5 ± 0.4
N#CC(Cl)C[S-] >> N#CSC[CH-]Cl  +46.3 ± 0.4  48.2 ± 0.4
N#CC(Cl)C[S-] >> C=CCl.N#C[S-]  -5.8 ± 0.4  49.4 ± 0.4
C/C(O)=C(\N)Br.COCC1=NON1 >> COCC1(C(N)(Br)C(C)=O)NON1  -21.9 ± 0.9  24.9 ± 0.9
C/C(O)=C(\N)Br.COCC1=NON1 >> COC[C@@H]1NON1[C@](C)(O)C(=N)Br  -10.4 ± 0.9  40.4 ± 0.9